Calculated barriers (electronic energies, gas phase; ±0.03 eV)

{"reactant": "B1CN=C2[BH2-][NH+]=C2C1", "reactions_ev": [{"product": "B1CN=C2BNC2C1", "barrier": 2.21, "type": "hydrogen shift"}, {"product": "B1C=NC2=C(C1)[NH2+][BH2-]2", "barrier": 3.49, "type": "[1,5] hydrogen shift"}, {"product": "B1C[NH+]=C2[BH-]3NC32C1", "barrier": 3.53}]}